[4+2] cycloaddition, calculated (electronic energies, gas phase; relative to separate molecules; ±4 kJ/mol)

barrier in kJ/mol
C=C1C=CC1S.N#CC1SCS1 → S[C@@H]1C2=C[C@H]1N=C(C1SCS1)C2: 154
C=C1SC=C1N.O=C=C=CCBr → NC1=C2CC(=C=O)[C@@H](CBr)[C@H]1S2: 68
CC#CC#N.FC/C=N\C=S → CC1=C=C=NC(/N=C\CF)S1: 143
CC1=CC1=S.CCN1C=C1 → CCN1[C@@H]2[C@H]3C(C)=C3S[C@@H]21: 37
CSC1=COC=N1.O=CC1=COO1 → CSC1=CO[C@@H]2OC=C3OO[C@@H]3N12: 107
C=C(Cl)C#N.CCO/N=C\Br → CCON1CC(Cl)=C=NC1Br: 170
C/N=C(\C)BN.C=C1C(=O)C1=O → CN1CC2=C(OC1(C)BN)C2=O: -8
C=C1C=CC1S.N#CC1SCS1 → S[C@@H]1C2=C[C@H]1C(C1SCS1)=NC2: 160
CSC1=COC=N1.O=CC1=COO1 → CS[C@@]12N=CO[C@@H]1OC=C1OO[C@H]12: 142
CC#CC#N.FC/C=N\C=S → CC#CC1=NC(CF)N=CS1: 65